Calculated relative energies of isomers, eV (gas phase, no zero-point energy; best shapes found; ±0.02 eV)

isomer,energy
CC(=N)CC(=[NH2+])C(=N)[O-],0.00
C[C@@]12CC(=N)[C@@H](NN1)O2,0.78
CC12CC(N)=C(NN1)O2,2.86

isomer,energy
CC(=N)C(Br)C(C)=O,0.00
C=C(N)C(Br)C(C)=O,0.10
C[C@@H]1OCC(=N)[C@@H]1Br,0.31
C=C(O)C(Br)C(C)=N,0.32
C=C(N)/C(Br)=C(\C)O,0.38
C=C(N)C(Br)C(=C)O,0.57
C[C@@]1(O)CC(=N)[C@@H]1Br,0.62